Computed reactant, transition state and product (electronic energies, gas phase; from a machine-learned potential, ±0.4 kcal/mol)

N#CCN=C=O → [C-]#[N+]CN=C=O ([1,2] shift of a group)

8
reactant, positions in Å
C -0.21 0.36 -0.75
N -0.66 0.68 0.58
C -0.24 0.36 1.67
O 0.05 0.14 2.77
N 1.02 -1.96 -0.87
C 0.48 -0.94 -0.83
H 0.46 1.13 -1.12
H -1.07 0.33 -1.42

8
transition state, 58.4 kcal/mol above the reactant
C -0.11 0.35 -0.73
N -0.44 0.74 0.58
C -0.01 0.37 1.65
O 0.29 0.11 2.74
N 0.62 -1.40 -0.82
C -0.57 -1.39 -0.93
H 0.89 0.66 -1.04
H -0.85 0.67 -1.44

8
product, 20.7 kcal/mol relative to the reactant
C 0.08 0.44 -0.74
N 0.18 0.91 0.61
C 0.09 0.30 1.66
O 0.02 -0.17 2.72
N -0.30 -0.93 -0.83
C -0.61 -2.06 -0.89
H 1.03 0.57 -1.24
H -0.67 1.04 -1.26

Bond lengths, start to saddle to product (Å; atoms in order): C1-C6 1.47, 1.81, 2.59; C1-N5 2.62, 1.90, 1.42